Easiest reactions found, calculated (gas phase, electronic energies; closed-shell steps only; ±0.8 kcal/mol)

# [SiH3]c1cccc2ccccc12
→ C1=C[C@H]2[SiH2][C@H]2c2ccccc21: ΔE = 29.9 kcal/mol, Ea = 68.6 kcal/mol